Isomers, calculated energies in kJ/mol (gas phase, electronic energies; best shapes found; machine-learned potential, ±3 kJ/mol)

C[C@@H](Br)[C@H](F)OCF  0
FCOC(F)CCBr  1
C[C@H](F)[C@@H](Br)OCF  20

CCCC1=NC=CSC1  0
CC/C=C1\CSCC=N1  28
C/C=C\C1=NCCSC1  33
C=C(/C=C\C)/N=C\CS  104
CC[C@@H]1C2=N[C@@H]1CSC2  193